Loss of carbon dioxide, calculated barrier and reaction energy (gas phase, no zero-point energy; products apart; closed-shell steps only; ±0.6 kcal/mol)

(barrier, reaction energy; kcal/mol)
C=NC(=O)C(=O)O | C=N[C]O.O=C=O | 28.8 | 28.4
CCCC(=S)CC(=O)O | C=C(S)CCC.O=C=O | 30.5 | -3.3
CC(=S)CC(=O)O | C=C(C)S.O=C=O | 31.0 | -3.0
O=C(O)CC=S | C=CS.O=C=O | 32.6 | -4.7
O=C(O)NOCBr | NOCBr.O=C=O | 42.8 | -3.5
CCCC(=S)CC(=O)O | CCCC(C)=S.O=C=O | 73.1 | -7.3
O=C(O)CC=S | CC=S.O=C=O | 73.3 | -7.4
O=C(O)CC(=S)CC1CC1 | CC(=S)CC1CC1.O=C=O | 73.4 | -6.6
NCC(=S)CCC(=O)O | CCC(=S)CN.O=C=O | 77.0 | -5.7
O=C(O)CCC=S | CCC=S.O=C=O | 79.4 | -5.6
CP(C)C(=S)CCC(=O)O | CCC(=S)P(C)C.O=C=O | 79.9 | -3.6
C[Si](C)(C)C(=S)CCC(=O)O | CCC(=S)[Si](C)(C)C.O=C=O | 80.0 | -3.5